Isomers, calculated energies in kJ/mol (electronic energies, gas phase; best shapes found; machine-learned potential, ±3 kJ/mol)

| isomer | energy |
|---|---|
| CC(C=C=C(F)S)C(=O)CBr | 0 |
| C[C@@H]1C=C=C(F)S[C@@]1(O)CBr | 46 |
| C/C(=C/C#CF)C(O)(S)CBr | 96 |

| isomer | energy |
|---|---|
| C=NCCC(C)C(=N)Cl | 0 |
| C/N=C\C/C(C)=C(\N)Cl | 32 |
| CC1=C(Cl)NN(C)CC1 | 70 |
| CC1=C(Cl)[NH2+]N(C)C[CH-]1 | 277 |